[R]C=CO with methylamine (addition): computed barriers against R (gas phase, no zero-point energy; relative to separate molecules; lowest routes found; machine-learned potential, ±0.6 kcal/mol)

R = cyanomethyl: CN.N#CC/C=C/O → CNC(O)CCC#N

barrier, kcal/mol
CN.O=C(O)/C=C/O → CNC(O)CC(=O)O: 37.7
CN.N#CC/C=C/O → CNC(O)CCC#N: 43.5
C=CO.CN → CNC(C)O: 47.7
CN.COC/C=C/O → CNC(O)CCOC: 50.0
CN.CN(C)/C=C/O → CNC(O)CN(C)C: 54.5
CN.O=C(O)C/C=C/O → CNC(O)CCC(=O)O: 54.5